Isomers, calculated energies in kJ/mol (gas phase, electronic energies; best shapes found)

CS(=O)C1C=CC(C#N)C=C1  0
CSO[C@H]1C=CC=C[C@H]1C#N  17 ± 3
CS(=O)C1C2C=C(C#N)CC21  29 ± 3
[CH2-][S+](O)C1C=CC(C#N)C=C1  124 ± 3

CN(C)C1=C[C@H]2[C@@H](C1)[C@@H]2C(=O)O  0
CN(C)[C@@H]1C=C[C@@H](C(=O)O)C=C1  3 ± 4
CN(C)[C@H]1[C@H]2C=C(C(=O)O)C[C@H]21  23 ± 4

NC1=CNN=CC1N  0
N=C1CNN=CC1N  15 ± 2
N[C@]12CNN=C[C@H]1N2  59 ± 2
NC1=C[N-][NH2+]C=C1N  129 ± 2
N[C@H]1CN2N=C[C@@]12N  153 ± 2
NC1=CNN[C]C1N  178 ± 2

S=CC1=CC1/C=N\S  0
S=N[C@H]1SCC2=C[C@@H]21  63 ± 9
C1SC2=NS[C@H]3[C@H]1[C@@H]23  100 ± 9